Calculated reactions, lowest barriers found (gas phase, no zero-point energy; products apart; closed-shell steps only; from a machine-learned potential)

**CC1(C)NCCC1S**

| product | barrier (kcal/mol) | reaction energy (kcal/mol) | kind |
|---|---|---|---|
| CC1(C)C=CCN1.S | 72.6 ± 0.6 | 20.4 ± 0.6 | loss of hydrogen sulfide |
| CC(C)NCCC=S | 74.1 ± 0.6 | 18.1 ± 0.6 |  |
| CCNC(C)(C)C=S | 74.5 ± 0.6 | 15.8 ± 0.6 |  |
| CC1(C)[NH2+]C[CH-]C1S | 76.0 ± 0.6 | 65.6 ± 0.6 | hydrogen shift |
| CC(C)=NCCCS | 79.5 ± 0.6 | 9.4 ± 0.6 |  |
| C.CC1=C(S)CCN1 | 85.0 ± 2.1 | 13.4 ± 0.6 | loss of methane |
| C=NC(C)(C)C(C)S | 110.8 ± 0.6 | 13.5 ± 0.6 |  |

**CC[C@@](O)(S)[C@](F)(CN)NC**

| product | barrier (kcal/mol) | reaction energy (kcal/mol) | kind |
|---|---|---|---|
| CCC(O)([S-])/C(CN)=[NH+]/C.F | 16.0 ± 0.8 | 23.6 ± 0.8 | loss of hydrogen fluoride |
| CCC(=S)C(F)(CN)NC.O | 39.0 ± 0.8 | 14.9 ± 0.8 | loss of water |
| CCC(=O)C(F)(CN)NC.S | 56.1 ± 0.8 | 10.9 ± 0.8 | loss of hydrogen sulfide |

**C[C@@H]1SCN=C(CCl)[C@H]1C**

| product | barrier (kcal/mol) | reaction energy (kcal/mol) | kind |
|---|---|---|---|
| C=N/C(=C\C)CCl.CC=S | 57.1 ± 0.7 | 44.3 ± 0.7 | retro-[4+2] cycloaddition |
| C[C@@H]1SCN/C(=C/Cl)[C@H]1C | 66.1 ± 0.7 | 9.2 ± 0.7 | [1,3] hydrogen shift |
| C/C=C(C)/C(CCl)=N\CS | 67.6 ± 0.7 | 21.2 ± 0.7 |  |
| C=N[C@H](CCl)[C@@H](C)C(C)=S | 72.4 ± 0.7 | 22.2 ± 0.7 |  |
| C=N/C(=C/Cl)[C@@H](C)[C@H](C)S | 73.0 ± 2.1 | 23.1 ± 0.7 |  |
| C.CC1C=C(CCl)N=CS1 | 79.0 ± 0.7 | 14.2 ± 0.7 | loss of methane |